Computed reactions and barriers (gas phase, electronic energies; relative to separate molecules; products apart, ions in contact; closed-shell steps only; machine-learned potential)

reactant: CC/[CH:1]=C1/CCCCC1=[C:2]=O
product: CC[CH:1]1C2=C(CCCC2)[C:2]1=O
bonds: formed C1-C2
barrier: 124 ± 2 kJ/mol
reaction energy: -11 ± 2 kJ/mol

reactant: O=[C:3]=C1CCCC/C1=C/[CH2:2][CH3:1]
product: O=[C:3](C1=C(C=[CH2:2])CCCC1)[CH3:1]
bonds: broken C1-C2; formed C1-C3
barrier: 243 ± 2 kJ/mol
reaction energy: -27 ± 2 kJ/mol

reactant: C[CH2:1]/[CH:2]=C1/CCCCC1=[C:3]=O
product: C[CH:1]1[CH2:2]C2=C(CCCC2)[C:3]1=O
bonds: broken C1-H4; formed C1-C3, C2-H4
barrier: 288 ± 2 kJ/mol
reaction energy: -131 ± 2 kJ/mol

reactant: C[CH2:1]/C=[C:2]1/CCCC[C:3]1=[C:4]=O
product: C/[CH:1]=C/[C@@:2]12CCCC[C@@H:3]1[C:4]2=O
bonds: broken C1-H5; formed C2-C4, C3-H5
barrier: 293 ± 2 kJ/mol
reaction energy: 87 ± 2 kJ/mol

reactant: CC/[CH:1]=[C:2]1/CCC[CH2:3]C1=[C:4]=O
product: CC[CH2:1][C:2]12CCC[CH:3]=C1[C:4]2=O
bonds: broken C3-H5; formed C1-H5, C2-C4
barrier: 370 ± 9 kJ/mol
reaction energy: 149 ± 2 kJ/mol

reactant: C[CH2:1]/C=C1/CCC[CH2:2][C:3]1=C=O
product: C/[CH:1]=C/C(CCC[CH3:2])=[C:3]=C=O
bonds: broken C1-H4, C2-C3; formed C2-H4
barrier: 419 ± 9 kJ/mol
reaction energy: 119 ± 2 kJ/mol

* * *

reactant: C[OH:3].Cc1ccc(C[S:1](=O)(Cl)=[O:2])cc1
product: Cc1ccc(C[S:1](=O)(Cl)([OH:2])[O:3]C)cc1
bonds: broken O3-H4; formed S1-O3, O2-H4
barrier: 173 ± 4 kJ/mol
reaction energy: 130 ± 4 kJ/mol

reactant: C[OH:3].C[c:1]1ccc(CS(=O)(=O)Cl)c[cH:2]1
product: C[C:1]1([O:3]C)C=CC(CS(=O)(=O)Cl)=C[CH2:2]1
bonds: broken O3-H4; formed C1-O3, C2-H4
barrier: 274 ± 4 kJ/mol
reaction energy: 68 ± 4 kJ/mol

* * *

reactant: C=C(C)/C(C)=[N:1]/N(C)[CH:2]([CH3:3])[Br:4]
product: C=C(C)/C(C)=[NH+:1]/N(C)[CH:2]=[CH2:3].[Br-:4]
bonds: broken C2-Br4, C3-H5; formed N1-H5
barrier: 257 ± 3 kJ/mol
reaction energy: 156 ± 3 kJ/mol

reactant: C=C(C)/C(=N/[N:2](C)[CH:3](C)Br)[CH3:1]
product: C=C(C)C(/N=[N:2]/C)=[CH2:1].C[CH2:3]Br
bonds: broken C1-H4, N2-C3; formed C3-H4
barrier: 300 ± 9 kJ/mol
reaction energy: 108 ± 3 kJ/mol